Calculated reaction energies (gas phase, electronic energies; reactants and products apart; closed-shell steps only; machine-learned potential)

From CC(F)(Cl)NO
* C/C(F)=N\O.Cl, energy change 7.0 ± 0.4 kcal/mol  (loss of hydrogen chloride)
* C/C(Cl)=N/O.F, energy change 2.6 ± 0.4 kcal/mol  (loss of hydrogen fluoride)
* C/C(Cl)=N\O.F, energy change 4.9 ± 0.4 kcal/mol  (loss of hydrogen fluoride)
* CC(O)(F)NCl, energy change -16.9 ± 0.4 kcal/mol
* CC(F)(Cl)[NH2+][O-], energy change 24.1 ± 0.4 kcal/mol  ([1,2] hydrogen shift)
* C=C(Cl)NO.F, energy change 19.2 ± 0.4 kcal/mol  (loss of hydrogen fluoride)
* CC(O)(Cl)NF, energy change 9.3 ± 0.4 kcal/mol
* C.O/N=C(/F)Cl, energy change 18.4 ± 0.4 kcal/mol  (loss of methane)

From CCC/C=C(/O)CO
* C=C.C=CC(O)CO, energy change 29.4 ± 0.3 kcal/mol  (loss of ethylene)
* C=C(O)/C=C/CC.O, energy change 6.6 ± 0.3 kcal/mol  (loss of water)
* CCCC#CCO.O, energy change 27.9 ± 0.3 kcal/mol  (loss of water)
* CCCC=C=CO.O, energy change 27.2 ± 0.3 kcal/mol  (loss of water)

From C1=C(C2CN2)P1.SC1N=CCS1
* S[C@@H]1SCCN1[C@]1([C@@H]2CN2)C=P1, energy change -17.4 ± 0.8 kcal/mol  (addition)
* S[C@@H]1SCCN1[C@@H]1P=C1[C@@H]1CN1, energy change -21.5 ± 0.8 kcal/mol  (addition)
* S[C@@H]1SC=CN1[C@H]1P[C@@H]1[C@@H]1CN1, energy change -28.9 ± 0.8 kcal/mol  (addition)
* S[C@@H]1SCCN1P1C=C1[C@@H]1CN1, energy change -24.7 ± 0.8 kcal/mol  (addition)

From CCC1=C(CC)C(F)O1
* CCC(=O)/C(=C/F)CC, energy change -21.9 ± 0.6 kcal/mol  (ring opening)
* CCC#CCC.O=CF, energy change 6.1 ± 0.6 kcal/mol  (retro-[2+2] cycloaddition)

From C/C(Br)=C(\C=C\N)C(=O)SN
* C=C(Br)/C(=C\CN)C(=O)SN, energy change 7.9 ± 0.8 kcal/mol  ([1,5] hydrogen shift)
* C/C(Br)=C1\CC(N)NSC1=O, energy change -4.2 ± 0.8 kcal/mol
* C/C(Br)=C(\CC=N)C(=O)SN, energy change 3.0 ± 0.8 kcal/mol  ([1,3] hydrogen shift)
* C[C@@]1(Br)C2=C[C@@H](N)O[C@]21SN, energy change 58.7 ± 0.8 kcal/mol
* C/C(Br)=C1/C(=O)SNC1CN, energy change -1.4 ± 0.8 kcal/mol

From CC[C@@H](O)[C@](C)(N)CCl
* CC[C@@H](O)[C@](C)([NH3+])[CH-]Cl, energy change 57.2 ± 0.6 kcal/mol  ([1,3] hydrogen shift)
* C/C=C/C(C)(N)CCl.O, energy change 13.7 ± 0.6 kcal/mol  (loss of water)
* C/C=C\C(C)(N)CCl.O, energy change 16.8 ± 0.6 kcal/mol  (loss of water)
* CC.CC(N)(C=O)CCl, energy change 14.6 ± 0.6 kcal/mol  (loss of ethane)

From CC(=O)P(O)O.OC(Br)C(=S)Br
* CC(O)(S/C(Br)=C(\O)Br)P(O)O, energy change -9.7 ± 0.9 kcal/mol  (addition)
* C=C(OS[C@@H](Br)[C@H](O)Br)P(O)O, energy change 11.1 ± 0.8 kcal/mol  (addition)

From CSSC(Br)(Br)C1CCS1
* Br.CSS/C(Br)=C1/CCS1, energy change 12.5 ± 0.8 kcal/mol  (loss of hydrogen bromide)
* Br.CSS/C(Br)=C1\CCS1, energy change 12.4 ± 0.8 kcal/mol  (loss of hydrogen bromide)
* C=S.SC(Br)(Br)C1CCS1, energy change 34.0 ± 0.7 kcal/mol